Calculated reaction path (electronic energies, gas phase; ±3 kJ/mol)

CCC(C)(P)N(C)NC → C=N.CCC(C)(P)NC

26
reactant, positions in Å
C 1.9 -1.2 1.1
C 1.7 0.2 0.6
C 0.3 0.7 0.3
C -0.5 0.7 1.6
P 0.3 2.4 -0.5
N -0.4 -0.3 -0.6
C 0.3 -0.6 -1.8
N -1.7 0.2 -0.9
C -2.7 -0.9 -0.9
H 1.4 -1.3 2.1
H 2.9 -1.4 1.2
H 1.4 -1.9 0.5
H 2.3 0.3 -0.4
H 2.2 0.9 1.3
H -0.6 -0.3 2.1
H 0.0 1.4 2.3
H -1.5 1.1 1.5
H -0.9 2.9 0.0
H 1.1 3.0 0.5
H -0.3 -1.3 -2.4
H 0.5 0.3 -2.4
H 1.3 -1.1 -1.6
H -1.7 0.6 -1.8
H -3.6 -0.5 -1.2
H -2.8 -1.3 0.1
H -2.4 -1.7 -1.6

26
transition state, 277 kJ/mol above the reactant
C 1.7 -1.3 1.2
C 1.6 0.1 0.7
C 0.2 0.7 0.3
C -0.7 0.7 1.5
P 0.4 2.3 -0.5
N -0.4 -0.2 -0.7
C 0.4 -0.7 -1.8
N -1.7 0.3 -1.1
C -2.6 -0.9 -0.8
H 1.1 -1.3 2.2
H 2.7 -1.6 1.4
H 1.2 -2.0 0.6
H 2.3 0.2 -0.2
H 2.0 0.8 1.4
H -0.8 -0.2 2.0
H -0.2 1.4 2.3
H -1.6 1.1 1.2
H -0.7 2.9 -0.1
H 1.2 2.9 0.5
H -0.2 -1.4 -2.4
H 0.7 0.2 -2.5
H 1.3 -1.2 -1.5
H -1.6 0.5 -2.1
H -3.4 -0.5 -0.2
H -0.9 -1.1 -0.3
H -3.0 -1.3 -1.7

26
product, -29 kJ/mol relative to the reactant
C 2.2 -1.3 1.2
C 2.0 0.1 0.6
C 0.5 0.4 0.4
C -0.3 0.5 1.7
P 0.4 2.1 -0.5
N -0.2 -0.5 -0.5
C 0.4 -0.9 -1.8
N -3.2 0.7 -0.6
C -3.9 0.4 -1.6
H 1.8 -1.4 2.2
H 3.2 -1.5 1.3
H 1.7 -2.1 0.6
H 2.5 0.1 -0.4
H 2.4 0.9 1.2
H -0.3 -0.5 2.1
H 0.2 1.2 2.4
H -1.3 0.8 1.5
H -0.9 2.4 -0.2
H 1.0 2.8 0.6
H -0.2 -1.6 -2.3
H 0.6 -0.0 -2.4
H 1.4 -1.4 -1.6
H -2.2 0.3 -0.6
H -4.9 0.7 -1.6
H -0.4 -1.3 0.0
H -3.5 -0.2 -2.4

Changing bonds at start, saddle and product (Å; atoms numbered as listed): N6–N8 1.43, 1.50, 3.19; C9–H25 1.09, 1.79, 4.17; N6–H25 2.66, 1.11, 1.01